Isomers, calculated energies in kcal/mol (gas phase, no zero-point energy; best shapes found; machine-learned potential, ±0.7 kcal/mol)

CCC1=C(C)NCC(=O)C1  0.0
CCC1=C(C)NC=C(O)C1  6.9
C=N/C(C)=C(/CC)CC=O  21.7
CCC1=C(C)[NH2+]CC([O-])=C1  34.6

O=C1C(F)=CC1Br  0.0
C=C=C(F)C(=O)Br  6.6
O=C=C(F)/C=C\Br  11.3